Loss of methylamine: 12 computed examples (gas phase, electronic energies; reactants and products apart; closed-shell steps only; ±2 kJ/mol)

reaction energy in kJ/mol
- CCC(C)/C(=N/C)NC → CCC(C)=C=NC.CN: 136
- CCN1CNCC(O)(NC)O1 → CCN1CNCC(=O)O1.CN: 36
- CCC(C)([SiH3])NC → C/C=C(\C)[SiH3].CN: 54
- CB(N)C(N)O.CNNS → CB(N)NS.CN.NC=O: -208
- CC(=C=N)B(S)CN → CC(B=S)=C=N.CN: 63
- NCC(O)PCl → CN.O=CPCl: 93
- CCC(C)([SiH3])NC → C/C=C(/C)[SiH3].CN: 57
- COC(N)(N)N(CF)CSC → CN.CSCN(CF)C(N)=O: -60
- CCN(C=O)NC → C/C=N/C=O.CN: 24
- CNN(C)C[SiH2]CBr → C/N=C/[SiH2]CBr.CN: -13
- CNC(C)(C)SN → C=C(C)SN.CN: 83
- C[C@]1(F)C[C@@]1(O)CN → CC1(F)CC1=O.CN: 148